Isomers by computed energy, kcal/mol (electronic energies, gas phase; best shapes found; ±0.7 kcal/mol)

isomer,energy
CC1(Br)C=CCC1,0
C[C@H]1C=C[C@@H](Br)C1,2
C[C@H]1C=CC[C@H]1Br,4
Br[C@@H]1CC[C@@H]2C[C@@H]21,9

isomer,energy
COC1(Br)CCC=C1CN,0
C=C(OC)C1(Br)CCNC1,9
C=C[C@]1(Br)CNC[C@H]1OC,17
C=CC(Br)(CN)C(=C)OC,22
C=C(OC)[C@]1(Br)CN[C@@H]1C,28

isomer,energy
Nc1ccc(-c2cccs2)[nH]1,0
[NH3+]c1ccc(-c2cccs2)[n-]1,34
[NH-]C1=CC=C(c2cccs2)[NH2+]1,46

isomer,energy
CSc1ccc(OC(C)=O)[nH]1,0
CSC1C=CC(OC(C)=O)=N1,11
CC(=O)O[C@H]1C=C[C@]2(CS2)N1,12